Calculated relative energies of isomers, kJ/mol (electronic energies, gas phase; best shapes found; machine-learned potential)

| isomer | energy |
|---|---|
| CP1CN=CC(C)(CN)C1 | 0 |
| CP1CN2C[C@](C)(C1)[C@@H]2N | 50 ± 3 |
| C=NCC(C)(/C=P/C)CN | 97 ± 3 |
| C=NCC(C)(CN)CP=C | 108 ± 3 |

---

| isomer | energy |
|---|---|
| C[C@H](N)[C@H]1COCS1 | 0 |
| C=C(SCO)C(C)N | 32 ± 2 |
| CC(N)/C=C/OCS | 70 ± 2 |

---

| isomer | energy |
|---|---|
| C/C(=N/CF)C(=O)O | 0 |
| CC1C(=O)ON1CF | 167 ± 2 |
| C/C(C=O)=[N+](\[O-])CF | 230 ± 2 |
| CC(=C=O)N(O)CF | 262 ± 2 |
| CC1=C(O)ON1CF | 302 ± 2 |

---

| isomer | energy |
|---|---|
| O=C1CCCCN1CCCl | 0 |
| O=CN1CCCCC(Cl)C1 | 24 ± 3 |
| C=CCCN(C=O)CCCl | 107 ± 3 |
| O=CN(CCCl)CC1CC1 | 135 ± 3 |
| ClCCN1CC=CCOC1 | 194 ± 3 |

---

| isomer | energy |
|---|---|
| C=C=C/C(S)=C(\C=S)CC | 0 |
| C=C=C[C@H]1S[C@H](S)C12CC2 | 55 ± 3 |
| C=C=CC(S)C1(C=S)CC1 | 58 ± 3 |

---

| isomer | energy |
|---|---|
| C=CCCN(C=O)CC | 0 |
| CCN1CC=CCC1O | 25 ± 3 |
| C=C1CCN(CC)C1O | 27 ± 3 |

---

| isomer | energy |
|---|---|
| O=C1N=C(S)C=C1Cl | 0 |
| O=C1C(Cl)=CC2SN12 | 80 ± 2 |
| [O-]C1=N[SH+]C=C=C1Cl | 329 ± 2 |
| O=C1C(Cl)=C[S+]2[CH-]N12 | 333 ± 2 |

---

| isomer | energy |
|---|---|
| C=C1CC[C@H](O)[C@]1(C)C(C)=S | 0 |
| C=C(C)C(C)(C(C)=O)C(C)=S | 12 ± 3 |
| C=C(C)C(C)(C(=C)O)C(C)=S | 65 ± 3 |

---

| isomer | energy |
|---|---|
| CN(C=O)CS(C)(=O)=O | 0 |
| CN1CS(=O)(=O)CC1O | 48 ± 3 |
| C=S(=O)(O)CN(C)C=O | 180 ± 3 |
| CN(C=O)C=S(C)(=O)O | 181 ± 3 |
| CN1CS(C)(=O)(O)C1=O | 233 ± 3 |
| C=S1(=O)CN(C)C(O)O1 | 249 ± 3 |
| CS1(=O)(O)CN(C=O)C1 | 258 ± 3 |

---

| isomer | energy |
|---|---|
| NC1CO/C1=C/C=O | 0 |
| C=C(N)C(=O)C1CO1 | 13 ± 2 |
| N=C1CO/C1=C/CO | 48 ± 2 |
| NC1=C(C2CO2)OC1 | 147 ± 2 |
| COC(=C=N)C1CO1 | 170 ± 2 |
| C=[O+][CH-]C1=C(N)CO1 | 300 ± 9 |